[1,5] hydrogen shift, calculated (gas phase, no zero-point energy; closed-shell steps only; ±0.6 kcal/mol)

(reaction energy, barrier; kcal/mol)
- CC(C)/C(N)=C\C(=S)Br → CC(C)=C(N)/C=C(\S)Br: 11, 25
- C=N/C(F)=C(/C)C(Cl)Br → C/N=C(F)\C(C)=C(\Cl)Br: 1, 41
- CC1=CC(C)CC(C)=C1N → CC1=CC(C)=C(N)C(C)C1: -2, 43
- O=C1BPC=NC1=O → O=C1BP=CN=C1O: 0, 47
- O/N=C/C1=CCO1 → ON/C=C1\C=CO1: 17, 85
- C/C=C(\C)C1=NNC1 → CC/C(C)=C1/CN=N1: 3, 86